c1coc(C2CO2)c1 with 8 partners: lowest calculated barriers found (electronic energies, gas phase; relative to separate molecules)

- ozone → C1=C[C@@H]2OOO[C@]2([C@@H]2CO2)O1 (barrier 4.2 ± 0.8 kcal/mol, reaction energy -46.9 ± 0.8 kcal/mol)
- hydrogen chloride → OCC(Cl)c1ccco1 (barrier 17.4 ± 0.6 kcal/mol, reaction energy -30.5 ± 0.6 kcal/mol)
- nitrone → CN1C[C@@H]2OC([C@H]3CO3)=C[C@@H]2O1 (barrier 18.0 ± 0.9 kcal/mol, reaction energy -17.9 ± 0.9 kcal/mol)
- borane → B[C@@]1([C@H]2CO2)C=CCO1 (barrier 24.0 ± 0.6 kcal/mol, reaction energy -8.6 ± 0.6 kcal/mol)
- isoprene → C=C(C)[C@@H]1C[C@@H]2C=C[C@@]1([C@H]1CO1)O2 (barrier 24.4 ± 0.6 kcal/mol, reaction energy -9.2 ± 0.5 kcal/mol)
- furan → C1=C[C@@H]2[C@@H]3C=C[C@@H](O3)[C@]2([C@@H]2CO2)O1 (barrier 31.2 ± 0.6 kcal/mol, reaction energy 2.1 ± 0.5 kcal/mol)
- methylenetrimethylphosphorane → CP1(C)(C)CC(c2ccco2)CO1 (barrier 35.4 ± 2.3 kcal/mol, reaction energy -58.5 ± 0.9 kcal/mol)
- pyridine → C1=C[C@@H]2[C@H]3C=C[C@H](N=C3)[C@]2([C@H]2CO2)O1 (barrier 38.3 ± 1.0 kcal/mol, reaction energy 9.7 ± 1.0 kcal/mol)